Lowest calculated barriers found (electronic energies, gas phase; products apart, ions in contact; closed-shell steps only)

CONC(CO)C(N)=S
1. CONC(CO)C(=N)S; barrier 41.3 ± 0.6 kcal/mol, ΔE +14.4 ± 0.6 kcal/mol  ([1,3] hydrogen shift)
2. C=O.CON/C=C(\N)S; barrier 46.9 ± 0.6 kcal/mol, ΔE +38.3 ± 0.6 kcal/mol  (loss of formaldehyde)
3. CO.N=C(CO)C(N)=S; barrier 55.4 ± 0.6 kcal/mol, ΔE -22.9 ± 0.6 kcal/mol  (loss of methanol)
4. CON/C(CO)=C(\N)S; barrier 64.9 ± 0.6 kcal/mol, ΔE +19.2 ± 0.6 kcal/mol  ([1,3] hydrogen shift)
5. C=C(NOC)C(N)=S.O; barrier 66.2 ± 0.6 kcal/mol, ΔE +10.4 ± 0.6 kcal/mol  (loss of water)
6. C[O-].N=CCO.NC#[S+]; barrier 71.8 ± 2.1 kcal/mol, ΔE +67.8 ± 2.1 kcal/mol


CC(C)C/C(N)=C\S
1. CC(C)CC(=N)CS; barrier 60.5 ± 0.6 kcal/mol, ΔE -2.1 ± 0.6 kcal/mol  ([1,3] hydrogen shift)
2. C=C(N)CS.C=CC; barrier 60.7 ± 0.6 kcal/mol, ΔE +24.5 ± 0.6 kcal/mol  (loss of propene)
3. CC(C)CC(N)C=S; barrier 63.2 ± 0.6 kcal/mol, ΔE +4.4 ± 0.6 kcal/mol  ([1,3] hydrogen shift)
4. CC(C)/C=C(/N)C=S.[H][H]; barrier 64.3 ± 0.6 kcal/mol, ΔE +30.6 ± 0.6 kcal/mol  (loss of hydrogen)
5. C=C(N)C=S.CCC; barrier 69.2 ± 0.6 kcal/mol, ΔE +17.6 ± 0.6 kcal/mol


CC1(CF)CC1=O
1. C=C(C)CC(=O)F; barrier 44.1 ± 0.5 kcal/mol, ΔE -38.9 ± 0.5 kcal/mol
2. C=C(O)C(=C)CF; barrier 44.1 ± 0.5 kcal/mol, ΔE -13.3 ± 0.5 kcal/mol
3. C=C(CF)C(C)=O; barrier 51.6 ± 0.5 kcal/mol, ΔE -23.2 ± 0.5 kcal/mol